Substituent effects on [R]CN with ammonium (hydrogen transfer between molecules), calculated (gas phase, no zero-point energy; relative to the pair in contact; products in contact; lowest routes found; from a machine-learned potential)

R = cyano: N#CCN.[NH4+] → N.N#CC[NH3+]

barrier, reaction energy (kJ/mol)
- 4-fluorophenyl  2 ± 3  -16 ± 3
- 4-(trifluoromethyl)phenyl  3 ± 4  -14 ± 4
- 4-methylphenyl  3 ± 3  -15 ± 3
- ethynyl  3 ± 1  -7 ± 1
- cyano  4 ± 1  -4 ± 2
- fluoro  5 ± 1  -1 ± 1
- fluoromethyl  5 ± 1  -1 ± 1
- oxiranyl  9 ± 2  +4 ± 2
- difluoromethyl  10 ± 2  +3 ± 2
- methoxycarbonyl  11 ± 2  +4 ± 2
- formyl  12 ± 1  +5 ± 1
- 2-furyl  16 ± 2  +3 ± 2
- acetamido  18 ± 2  +16 ± 2
- cyanomethyl  18 ± 2  +17 ± 2